Computed reactions, easiest found (electronic energies, gas phase; products apart; closed-shell steps only)

product, barrier, reaction energy (eV)

Start: C#CCN(C=O)CO
C#CC/N=C/O.C=O	1.34 ± 0.02	1.34 ± 0.02  (loss of formaldehyde)
C#CC/N=C\O.C=O	2.33 ± 0.02	1.41 ± 0.02  (loss of formaldehyde)
C=C=CO/C=N\CO	2.65 ± 0.02	0.94 ± 0.02  ([3,3] sigmatropic shift)
C#CCNC=O.C=O	2.68 ± 0.02	0.82 ± 0.02  (loss of formaldehyde)
C=C1CN(C=O)CO1	2.71 ± 0.02	-1.02 ± 0.02
C=C=C.O=C/N=C\O	2.72 ± 0.02	0.41 ± 0.02
C=C=C.O=C=NCO	2.84 ± 0.02	0.38 ± 0.02
O=CN1CC=COC1	3.50 ± 0.02	-1.20 ± 0.02

Start: N=C(C#CCC=O)OCO
C=O.NC(=O)C#CCC=O	0.83 ± 0.03	0.26 ± 0.03  (loss of formaldehyde)
N=C=C=CCC=O.O=CO	2.56 ± 0.03	0.49 ± 0.03  (loss of formic acid)
N=C(OCO)C1=C=CCO1	2.79 ± 0.03	1.62 ± 0.03
N=C1OCO/C1=C/CC=O	2.86 ± 0.03	-0.95 ± 0.03
N=C(C#C/C=C/O)OCO	2.91 ± 0.03	0.28 ± 0.03  ([1,3] hydrogen shift)
NC(=C=C=CC=O)OCO	3.21 ± 0.03	0.44 ± 0.03  ([1,5] hydrogen shift)

Start: CCC(=CC(F)F)CC
C/C=C(/C=C/F)CC.F	2.65 ± 0.03	0.73 ± 0.03  (loss of hydrogen fluoride)
C/C=C(/C=C\F)CC.F	2.88 ± 0.03	0.75 ± 0.03  (loss of hydrogen fluoride)
CCC(=C=CF)CC.F	3.40 ± 0.03	1.42 ± 0.03  (loss of hydrogen fluoride)
CCC1(CC(F)F)CC1	3.70 ± 0.09	0.21 ± 0.03

Start: C=C=NC#CC(C)C
C=CN=C=C=C(C)C	2.97 ± 0.02	-0.41 ± 0.02  ([1,5] hydrogen shift)
CC(C)C1=[C-][N+]#CC1	3.21 ± 0.09	1.71 ± 0.02  (ring closure (ring of 5))
C=CN=C=C1CC1C	3.22 ± 0.02	-0.03 ± 0.02
C=C=N[C][C@@H]1C[C@@H]1C	3.38 ± 0.02	1.03 ± 0.02
C#CN=C=C.C=CC	4.55 ± 0.02	1.23 ± 0.02  (loss of propene)

Start: CN(C=O)Cc1ccncc1
C=C1C=CN=CC1O/C=N/C	3.16 ± 0.03	2.12 ± 0.03  ([3,3] sigmatropic shift)
CN1CC2=C[C@@H]3N=C[C@H]2[C@H]1O3	3.32 ± 0.03	2.72 ± 0.03
C=C1C=CN=CC1.C=NC=O	3.40 ± 0.03	2.63 ± 0.03
CNCc1ccncc1.[C-]#[O+]	3.64 ± 0.03	0.76 ± 0.03  (loss of carbon monoxide)
C/N=C/c1ccncc1.C=O	3.76 ± 0.03	1.61 ± 0.03  (loss of formaldehyde)
CN=C=O.Cc1ccncc1	3.91 ± 0.04	0.38 ± 0.03
O=CN1CC2=CCN=CC2C1	3.93 ± 0.03	0.84 ± 0.03

Start: C=C[C@@]12CC[C@@H](CO1)C2
C=C=C1CCC(CO)C1	3.47 ± 0.02	0.80 ± 0.02
C1=C2CCC(CC1)CO2	3.52 ± 0.09	1.10 ± 0.02  ([1,3] shift of a group)
C=CC1=CC(CC)CO1	4.67 ± 0.09	0.25 ± 0.02
C=C=C1CC(CC)CO1	4.83 ± 0.02	1.06 ± 0.02

Start: O=c1ccn(CCO)cc1
O=C1C=CN2CCOC2C1	2.63 ± 0.03	0.27 ± 0.03
OCCN1C=C=C(O)C=C1	2.63 ± 0.03	1.74 ± 0.03  ([1,3] hydrogen shift)
C=CO.O=C1C=CN=CC1	3.17 ± 0.03	1.46 ± 0.03
C=O.Cn1ccc(=O)cc1	3.67 ± 0.03	0.87 ± 0.03  (loss of formaldehyde)
O=C1C=CN2CCOC1C2	3.89 ± 0.09	0.79 ± 0.03
C#C.O=C=C/C=N/CCO	4.36 ± 0.03	3.29 ± 0.03  (retro-[4+2] cycloaddition)
[O-]C1=C=C[N+](CCO)=CC1	4.60 ± 0.03	3.18 ± 0.03  (hydrogen shift)

Start: CNCC(C)(C)[SiH2]OC
C=C(C)[SiH2]OC.CNC	4.09 ± 0.03	1.04 ± 0.03  (loss of dimethylamine)
C=NC.CO[SiH2]C(C)C	4.43 ± 0.03	0.86 ± 0.03
CNCC(C)(C)[SiH](C)O	4.81 ± 0.09	-1.17 ± 0.03